Ring opening: 12 computed examples (gas phase, electronic energies; closed-shell steps only; from a machine-learned potential)

(reaction energy; eV)
- CC(S)N1OS1 → CC(S)[N+](=O)[S-]: -1.14 ± 0.02
- CC/C(N)=C(/C#N)C1CNO1 → CCC(=[NH2+])/C(C#N)=C\CN[O-]: 1.20 ± 0.09
- OCN(S)C1=NC1 → [CH2-][N+]#CN(S)CO: 0.44 ± 0.02
- CC1=NC(C)(CF)N1CBr → C/C(CF)=N\C(C)=N\CBr: -0.09 ± 0.03
- CC1=C(F)[C@](C)(Cl)[C@@]1(C)N → C/C(Cl)=C(F)\C(C)=C(/C)N: -0.29 ± 0.03
- CC(S)N1OS1 → CC(S)N=S=O: -2.75 ± 0.02
- ClP1CN1 → C=P(=N)Cl: 0.67 ± 0.01
- CC1=NC(F)=C(P)SC1 → C=C(C)/N=C(/F)C(P)=S: 0.96 ± 0.03
- O=CC1(CO)NCOC1=S → C=[NH+]C(C=O)(CO)C(=O)[S-]: 0.87 ± 0.03
- COC1(N)OS1 → COC(N)=S=O: -0.59 ± 0.02
- S=C1ON2NN12 → [O-]C(=S)[N+]1=NN1: 0.23 ± 0.09
- C[SiH](F)C1SS1 → C[SiH](F)C=S=S: 0.23 ± 0.02